[4+2] cycloaddition, calculated (gas phase, no zero-point energy; relative to separate molecules; from a machine-learned potential)

(barrier; kcal/mol)
C/C=C1/CC1=N.N=C1C=CC1=O | C[C@H]1C2=C(C2)N[C@H]2C(=O)C(=N)[C@@H]12 | 28 ± 1
N#C/N=C\S.N=C1C=NC=N1 | S[C@H]1N=C=N[C@@]2(C=NC=N2)N1 | 26 ± 1
C=C(F)C(=C)Br.C=CC(=O)S | C=C(Br)C1(F)CC=C(S)OC1 | 32 ± 1
C=C(F)C(=C)Br.C=CC(=O)S | C=C(F)C1(Br)CC=C(S)OC1 | 31 ± 1
C=C(O)CCP.CSC(=O)C=O | CSC1=COC(O)(CCP)CO1 | 44 ± 1
C=C(F)N=S.CC(C=S)CO | C[C@H](CO)[C@H]1CC(F)=NSS1 | 0 ± 2